Lowest calculated barriers found (gas phase, no zero-point energy; closed-shell steps only)

Reactions of C=C1CNC(C)C(=C)C1
* C=C(C=N)C/C(C)=C\C, ΔE 6.2 ± 0.6 kcal/mol, barrier 68.6 ± 0.6 kcal/mol
* C[C@@H]1NC[C@@]23CC[C@]12C3, ΔE 25.8 ± 0.6 kcal/mol, barrier 79.6 ± 2.2 kcal/mol
* C[C@@H]1NC[C@]23CC[C@@]12C3, ΔE 21.7 ± 0.6 kcal/mol, barrier 80.5 ± 2.1 kcal/mol